Computed reactions and their energies (electronic energies, gas phase; products apart; closed-shell steps only; from a machine-learned potential, ±3 kJ/mol)

product, reaction energy (kJ/mol)

# CC1=C=C(OC(C)O)CCS1
CC1=CC(=O)CCS1.CC=O	-119  (loss of acetaldehyde)
C=C(C#CC)OC(C)O.C=S	+146  (retro-[4+2] cycloaddition)
CC1=C=C(O)CCS1.CC=O	+67  (loss of acetaldehyde)
CC=C=C(CC=S)OC(C)O	+37

# CC[Si@]1(O)CCS[C@@H]1O
CC[Si](O)(C=O)CCS	+56

# C[C@H]1C[C@H]2C[C@@H]1CN2
C[C@H]1C[C@H]2[CH-][C@@H]1C[NH2+]2	+285  (hydrogen shift)
CC(C)C1CC=NC1	+7
C=N[C@@H]1CC[C@@H](C)C1	+33